Lowest calculated barriers found (gas phase, no zero-point energy; reactants and products apart; machine-learned potential, ±0.7 kcal/mol)

product, barrier, reaction energy (kcal/mol)

# C=CC(CC(C)=O)OC=N
C/C=C/CC(C)=O.N=C=O	49.6	-9.8  (loss of isocyanic acid)
CC(=O)C[C@H]1OC=N[C@@H]1C	58.0	-19.1
CC(=O)C/C=C/CNC=O	61.7	-15.9  ([3,3] sigmatropic shift)
C=C1CC(OC=N)CCO1	62.3	-0.6
C#N.C=CC(O)CC(C)=O	67.0	10.3  (loss of hydrogen cyanide)
CC1=C[C@H](OC=N)[C@@H](C)O1	67.8	-7.1
CC1CC(OC=N)=CCO1	74.0	1.4
CC(=O)CC1CCN=CO1	98.2	-16.2


# COC1=C=NC(C)=CC1
CO[C]C1=NC(C)=CC1	34.9	-0.5  ([1,2] shift of a group)
CC1=CCC(=O)C(C)=N1	39.6	-67.2  ([1,3] shift of a group)
COC1=CCC(C)=N[C]1	49.7	7.0  ([1,6] hydrogen shift)
COC1=C2N=C(C)C2C1	50.1	22.2  (ring closure (ring of 4))
COC1CC#CN=C1C	85.4	25.5  ([1,5] shift of a group)


# COC(=O)OCOC(F)(F)F.S
COC(O)(S)OCOC(F)(F)F	41.3	12.2  (addition)
CO.O=C(S)OCOC(F)(F)F	50.6	9.1
COC(=O)S.OCOC(F)(F)F	53.0	3.1
COC(=O)OCS.OC(F)(F)F	63.8	-5.5
COC(=O)OCOC(F)(F)S.F	71.4	6.3